[1,2] shift of a group: 10 computed examples (gas phase, no zero-point energy; closed-shell steps only)

barrier in kcal/mol
- CB1CNCCC1=O → C[B-]1(C#[O+])CCNC1: 15.2 ± 0.6
- CN1OB[C@@](C)(C#N)N[C@@H]1F → CC1=[NH+]C(F)N(C)O[BH-]1C#N: 24.6 ± 0.8
- O[Si]1(O)COCC(Br)S1 → O[Si]1(O)COC[CH-][S+]1Br: 36.6 ± 0.7
- CONP1ONC1C → COP1(=N)ONC1C: 42.1 ± 2.1
- N#CCCC(=S)Br → N#CCC[C]SBr: 42.3 ± 0.5
- S=N[C@@]12C=C(Cl)[C@@H](CO1)C2 → [S-][N+]1=C2C=C(Cl)C(CO2)C1: 50.5 ± 2.1
- CC1CSCNO1 → CC1CSC[NH+]1[O-]: 57.7 ± 2.1
- NC(=C=NPCO)CO → C=[PH](O)N=C=C(N)CO: 66.4 ± 0.6
- CC(=O)C(=O)C1=CNOCC1 → CC(=O)C(=O)C1=C[NH+]([O-])CC1: 66.7 ± 2.1
- CC(C)([OH2+])C#N → [C-]#[N+]C(C)(C)[OH2+]: 68.3 ± 0.4